Computed reactions and their energies (gas phase, electronic energies; reactants and products apart; closed-shell steps only; ±0.6 kcal/mol)

**C=CB(S)C(=C)C**

| product | reaction energy (kcal/mol) | kind |
|---|---|---|
| C=CB1SC1(C)C | 4.9 |  |
| C=CB=S.C=CC | 14.7 | loss of propene |

* * *

**C=C/C(F)=N/C(=C/C)CC**

| product | reaction energy (kcal/mol) | kind |
|---|---|---|
| C=C.C=CC(F)N=C=CC | 44.6 | loss of ethylene |

* * *

**CC(=O)CC1CO1.S**

| product | reaction energy (kcal/mol) | kind |
|---|---|---|
| C[C@@](O)(S)C[C@H]1CO1 | -9.9 | addition |
| CC(=O)CC(S)CO | -33.4 |  |
| CC(=O)S.CC1CO1 | -3.5 |  |
| C.O=C(S)CC1CO1 | -4.1 |  |